Calculated reactions, lowest barriers found (electronic energies, gas phase; reactants and products apart; closed-shell steps only)

C=C1OC=C1O.FP1OC1(F)Br

| product | reaction energy (kJ/mol) | barrier (kJ/mol) |
|---|---|---|
| C=C1OC=C1OP(F)OC(F)Br | -202 ± 4 | 158 ± 4 |


C=CC1(C(=O)O)CCO1

| product | reaction energy (kJ/mol) | barrier (kJ/mol) |
|---|---|---|
| C/C=C1\CCO1.O=C=O | -48 ± 2 | 181 ± 2 |
| C=C.C=CC(=O)C(=O)O | 17 ± 2 | 282 ± 2 |
| C=CC1CCO1.O=C=O | -23 ± 2 | 323 ± 2 |


C=C/C(=C\O)C(F)NC

| product | reaction energy (kJ/mol) | barrier (kJ/mol) |
|---|---|---|
| C/C=C(\C=O)C(F)NC | -28 ± 3 | 107 ± 3 |
| C=CC(/C=N\C)=C\O.F | 62 ± 3 | 162 ± 3 |
| C/C=C(/C=O)C(F)NC | -41 ± 3 | 263 ± 3 |


CC1OCC(O)=C1C=O

| product | reaction energy (kJ/mol) | barrier (kJ/mol) |
|---|---|---|
| CC1OCC(=O)/C1=C\O | -9 ± 2 | 18 ± 2 |
| C/C=C(/C=O)C(O)C=O | 37 ± 2 | 267 ± 2 |
| CC1OC=C(O)/C1=C\O | 63 ± 2 | 323 ± 2 |
| COC(C)C(=C=O)C=O | 67 ± 2 | 384 ± 2 |


C[C@@H]1[C@H]2[C@@H](C#N)CO[C@]21C

| product | reaction energy (kJ/mol) | barrier (kJ/mol) |
|---|---|---|
| C=C1[C@H]([C@@H](C#N)CO)[C@H]1C | 81 ± 3 | 314 ± 3 |
| C=C1OC[C@H](C#N)C[C@H]1C | -48 ± 3 | 325 ± 9 |
| CC1=CC1(C)OCC=C=N | 258 ± 3 | 353 ± 3 |
| C=C(C#N)CC(C)C(C)=O | -69 ± 3 | 370 ± 3 |


C[C@@]1(CN)O[C@H]2C[C@]21Cl

| product | reaction energy (kJ/mol) | barrier (kJ/mol) |
|---|---|---|
| C/C(CN)=C(/Cl)CC=O | -114 ± 3 | 205 ± 3 |
| CC(O)(CN)C1(Cl)C=C1 | 24 ± 3 | 281 ± 9 |
| CC(=O)CN.ClC1=CC1 | 111 ± 3 | 321 ± 3 |


CCC1=C(C)OCC2C=C12

| product | reaction energy (kJ/mol) | barrier (kJ/mol) |
|---|---|---|
| C=CC=C=C(CC)C(C)=O | -129 ± 2 | 89 ± 2 |


N=C1O[C@@H]2OC[C@H]12

| product | reaction energy (kJ/mol) | barrier (kJ/mol) |
|---|---|---|
| N=C=CCOC=O | -67 ± 2 | 156 ± 9 |
| C1=COC1.N=C=O | 18 ± 2 | 157 ± 2 |
| C=O.N=C1C=CO1 | 111 ± 2 | 269 ± 2 |